Calculated reactions, lowest barriers found (gas phase, electronic energies; relative to separate molecules; ±3 kJ/mol)

From CNN=C=N.[C-]#[N+]CC=N
1. CNN([C]NCC=N)C#N; activation energy 164 kJ/mol; reaction energy -34 kJ/mol  (addition)